Addition: 12 computed examples (gas phase, electronic energies; relative to separate molecules; closed-shell steps only)

(barrier, reaction energy; kJ/mol)
CCC=N.Nc1ccccc1 | CC[C@H](N)[C@@H]1C=CC=CC1=N | 134 ± 3 | +34 ± 3
C=CC(=C)C.N=CCBr | C/C=C(/C)CC(Br)C=N | 184 ± 9 | -96 ± 3
C=CCC(C)=N.CS | C=CCC(C)(N)SC | 128 ± 2 | -69 ± 2
F.N=CCc1ccc(Cl)cc1 | N=CCC1=CCC(F)(Cl)C=C1 | 273 ± 3 | +78 ± 3
C=COC.CC(=N)C(F)F | CO/C=C/C(C)(N)C(F)F | 308 ± 3 | -84 ± 3
CC(=N)C(=O)O.CP(C)C | CC(=N)C(O)(O)CP(C)C | 330 ± 3 | -11 ± 3
C=[N+](C)[O-].N=CCCl | CN(O)C/N=C/CCl | 141 ± 2 | -71 ± 2
C#CN1COC1.CC1ON1OO | C=C(OON1OC1C)N1COC1 | 149 ± 4 | -163 ± 4
CC(=N)c1cccs1.N | CC(=N)C1(N)CC=CS1 | 290 ± 3 | +27 ± 3
C#[N+][O-].COC(=O)CC=N | N=CCC(=O)OC/C=N\O | 218 ± 3 | -137 ± 3
N=CCCCO.c1c[nH]cn1 | OCCC/C=N\C1CN=CN1 | 278 ± 3 | +19 ± 3
N#CCC=N.NO | N=CCC(=N)ON | 225 ± 2 | -48 ± 2